Lowest calculated barriers found (electronic energies, gas phase; products apart, ions in contact)

Start: COC(C)([O-])OCSC
- COC(C)=O.CSC[O-]: reaction energy +1 ± 1 kcal/mol; Ea = 9 ± 1 kcal/mol  (dissociation)
- COCOC(C)=O.C[S-]: reaction energy -4 ± 1 kcal/mol; Ea = 40 ± 1 kcal/mol

* * *

Start: C#C/C(CN)=C(\CN)CF
- C=C=C(CN)/C(=C/N)CF: reaction energy -7 ± 1 kcal/mol; Ea = 47 ± 1 kcal/mol  ([1,5] hydrogen shift)
- C#CC(=C)/C(=C\F)CN.N: reaction energy +15 ± 1 kcal/mol; Ea = 50 ± 1 kcal/mol  (loss of ammonia)
- C=C=C=C(CN)CF.C=N: reaction energy +30 ± 1 kcal/mol; Ea = 56 ± 1 kcal/mol
- C#C/C(=C\N)C(=C)CN.F: reaction energy -1 ± 1 kcal/mol; Ea = 64 ± 1 kcal/mol  (loss of hydrogen fluoride)

* * *

Start: C[SiH2]/N=C(\N)C1NO1
- C[SiH2]/N=C(\N)NC=O: reaction energy -67 ± 1 kcal/mol; Ea = 38 ± 2 kcal/mol
- C[SiH2]/N=C(\N)C(N)=O: reaction energy -75 ± 1 kcal/mol; Ea = 38 ± 2 kcal/mol
- C.N=C(N=[SiH2])C1NO1: reaction energy +49 ± 1 kcal/mol; Ea = 59 ± 1 kcal/mol  (loss of methane)

* * *

Start: C=CC/C(C#N)=C\N
- C[C@H]1C[C@@]1(C#N)C=N: reaction energy +7 ± 1 kcal/mol; Ea = 38 ± 1 kcal/mol
- CC1CC(C#N)=CN1: reaction energy -13 ± 1 kcal/mol; Ea = 71 ± 1 kcal/mol
- C=C=C.N=C=C=CN: reaction energy +74 ± 1 kcal/mol; Ea = 94 ± 1 kcal/mol

* * *

Start: OCN1C[Si@H](O)S[C@]1(Cl)CO
- C=O.OC[C@]1(Cl)NC[Si@H](O)S1: reaction energy +20 ± 1 kcal/mol; Ea = 48 ± 1 kcal/mol  (loss of formaldehyde)
- C=O.OC[N+]1=CS[SiH](O)C1.[Cl-]: reaction energy +20 ± 1 kcal/mol; Ea = 49 ± 1 kcal/mol
- O/C=C1\S[SiH](O)C[NH+]1CO.[Cl-]: reaction energy +31 ± 1 kcal/mol; Ea = 77 ± 1 kcal/mol  (loss of chloride)

* * *

Start: CCC(N)(C(=N)C=S)C(O)=S
- CC[C@]1(N)C(=N)[C@@H](S)SC1=O: reaction energy -24 ± 1 kcal/mol; Ea = 32 ± 1 kcal/mol
- CC/C([NH3+])=C(/[NH-])C=S.O=C=S: reaction energy +38 ± 1 kcal/mol; Ea = 41 ± 1 kcal/mol
- CCC(N)(C(O)=S)C(N)=C=S: reaction energy +3 ± 1 kcal/mol; Ea = 62 ± 2 kcal/mol  ([1,3] hydrogen shift)
- CC[C@]1(N)C(=N)C(=S)S[C@H]1O: reaction energy -19 ± 1 kcal/mol; Ea = 64 ± 2 kcal/mol
- CCC1(N)C(=N)CSOC1=S: reaction energy +6 ± 1 kcal/mol; Ea = 73 ± 2 kcal/mol